Computed barriers for different R in [R]C=N with aniline (addition) (gas phase, electronic energies; relative to separate molecules; lowest routes found; ±0.8 kcal/mol)

R = dihydroxyboryl: N=CB(O)O.Nc1ccccc1 → N=C1C=CC=C[C@@H]1[C@@H](N)B(O)O

barrier, kcal/mol
N=CB(O)O.Nc1ccccc1 → N=C1C=CC=C[C@@H]1[C@@H](N)B(O)O: 30.9
COC=N.Nc1ccccc1 → CO[C@@H](N)[C@@H]1C=CC=CC1=N: 39.1
C=N.Nc1ccccc1 → N=C1C=CC=CC1CN: 28.2
N#CC=N.Nc1ccccc1 → N#C[C@@H](N)[C@@H]1C=CC=CC1=N: 27.9
CC(=O)NC=N.Nc1ccccc1 → CC(=O)N[C@@H](N)[C@@H]1C=CC=CC1=N: 35.8
N=CN.Nc1ccccc1 → N=C1C=CC=CC1C(N)N: 33.0